Computed reactions, easiest found (electronic energies, gas phase; relative to separate molecules; closed-shell steps only; machine-learned potential, ±0.8 kcal/mol)

Reactant: C=CN(C)C.COCOCOC
Product: COCO[C@@H](OC)[C@H](C)N(C)C
Barrier: 73.2 kcal/mol
Reaction energy: -18.3 kcal/mol

Reactant: C=CN(C)C.COCOCOC
Product: COCOC(CCN(C)C)OC
Barrier: 103.8 kcal/mol
Reaction energy: -17.4 kcal/mol